Calculated reaction energies (gas phase, electronic energies; relative to separate molecules; products apart, ions in contact; from a machine-learned potential)

Reactions of C=C1C2=NC12.P[C@@H]1C[C@]12CO2
- C=C1C=N[C@@H]1[C@H]1[C@@H](P)[C@@]12CO2: ΔE -77.5 ± 0.8 kcal/mol

Reactions of CC1(N)CSC1=O
- CC1(N)CS1.[C-]#[O+]: ΔE 15.2 ± 0.5 kcal/mol  (loss of carbon monoxide)
- C=C(C)N.O=C=S: ΔE -1.0 ± 0.5 kcal/mol  (retro-[2+2] cycloaddition)
- C=S.CC(N)=C=O: ΔE 54.2 ± 0.5 kcal/mol  (retro-[2+2] cycloaddition)
- CC(N)(C=O)C=S: ΔE 20.4 ± 0.5 kcal/mol

Reactions of O=C1C=CC(=O)C(C(F)F)=C1.S
- O=C1C=CC(O)(S)C(C(F)F)=C1: ΔE -4.9 ± 0.8 kcal/mol  (addition)
- O=C1C=CC(O)(S)C=C1C(F)F: ΔE -5.8 ± 0.9 kcal/mol  (addition)
- O=C1C=CC(=[OH+])C(C(F)F)=C1.[SH-]: ΔE 32.2 ± 2.2 kcal/mol  (hydrogen transfer between molecules)
- O=C1CC(S)C(=O)C=C1C(F)F: ΔE -14.9 ± 0.8 kcal/mol  (addition)
- O=C1C=CC(=O)[C@@H](C(F)F)[C@@H]1S: ΔE -13.7 ± 0.8 kcal/mol  (addition)
- O=C1C=C(C(F)F)C(=O)C(S)C1: ΔE -15.1 ± 0.8 kcal/mol  (addition)
- O=C1C=CC(=O)C(S)(C(F)F)C1: ΔE -16.0 ± 0.8 kcal/mol  (addition)

Reactions of CCC1(CNC)NC=C1S
- CC/C(CNC)=C(/S)C=N: ΔE -16.7 ± 0.7 kcal/mol  (ring opening)
- CC[C@@]1(CNC)N[C@H]2S[C@H]21: ΔE -2.5 ± 0.7 kcal/mol

Reactions of C=CC1=CC(=O)C=CC1=O.P
- C/C=C1/C(=O)C=CC(=O)C1P: ΔE -22.9 ± 0.8 kcal/mol  (addition)
- C=CC1=CC(=O)C(P)CC1=O: ΔE -21.0 ± 0.8 kcal/mol  (addition)

Reactions of O=C(O)C(NC(F)F)c1ccccc1
- F.O=C(O)C(/N=C\F)c1ccccc1: ΔE 15.8 ± 1.0 kcal/mol  (loss of hydrogen fluoride)
- F.O=C(O)C(/N=C/F)c1ccccc1: ΔE 17.4 ± 1.0 kcal/mol  (loss of hydrogen fluoride)
- O=C1O[C@@H]2CC=CC=C2[C@H]1NC(F)F: ΔE 27.0 ± 1.0 kcal/mol
- FC(F)NCc1ccccc1.O=C=O: ΔE -6.4 ± 1.0 kcal/mol  (loss of carbon dioxide)

Reactions of NC1COCC(=O)C1
- C=C(O)COCC=N: ΔE 24.1 ± 0.6 kcal/mol
- N.O=C1C=CCOC1: ΔE 12.9 ± 0.6 kcal/mol  (loss of ammonia)
- C=C(O)CO/C=C/N: ΔE 27.0 ± 0.6 kcal/mol
- NC1C=C(O)COC1: ΔE 8.3 ± 0.6 kcal/mol  ([1,3] hydrogen shift)
- NC1COC=C(O)C1: ΔE 8.5 ± 0.6 kcal/mol  ([1,3] hydrogen shift)
- C=C(O)CC(N)C=O: ΔE 4.2 ± 0.6 kcal/mol
- C=C(N)CC(=O)CO: ΔE 0.7 ± 0.6 kcal/mol
- CC(=O)COCC=N: ΔE 15.4 ± 0.6 kcal/mol

Reactions of CC(CO)NS.CN1C=CC1=O
- C[C@@H](CO[C@@H]1CC(=O)N1C)NS: ΔE -38.2 ± 0.8 kcal/mol  (addition)
- CC(CO)[NH+](S)C1[CH-]N(C)C1=O: ΔE 39.0 ± 0.8 kcal/mol  (addition)